Computed reactant, transition state and product (electronic energies, gas phase; ±0.03 eV)

CC1(P)OC1=O → CC(=P)C(=O)O

11
reactant, positions in Å
C 0.15 -1.39 0.14
C 0.08 0.10 -0.00
P -1.13 0.76 -1.21
O 0.18 0.85 1.37
C 1.17 0.93 0.49
O 2.23 1.45 0.39
H -0.83 -1.79 0.41
H 0.87 -1.67 0.91
H 0.45 -1.83 -0.81
H -2.26 0.51 -0.40
H -1.01 2.11 -0.83

11
transition state, 1.10 eV above the reactant
C -0.39 -1.33 0.53
C -0.02 -0.02 -0.03
P -0.25 0.61 -1.55
O 1.16 0.57 1.92
C 0.85 0.99 0.81
O 1.08 2.07 0.21
H -0.93 -1.16 1.46
H 0.53 -1.84 0.82
H -0.97 -1.95 -0.15
H -1.34 0.12 -2.27
H 0.16 1.96 -1.29

11
product, -1.03 eV relative to the reactant
C -0.49 -1.23 0.47
C -0.06 0.04 -0.18
P -0.39 0.53 -1.76
O 1.15 0.56 1.78
C 0.77 0.92 0.70
O 1.11 2.15 0.25
H -1.04 -1.02 1.39
H 0.39 -1.81 0.78
H -1.10 -1.83 -0.19
H -1.16 -0.59 -2.15
H 0.72 2.31 -0.62

Bond lengths, start to saddle to product (Å; atoms in order): C2–O4 1.56, 2.35, 2.37; P3–H11 1.41, 1.43, 2.39; O6–H11 3.53, 1.77, 0.96


C#CC(Cl)/C=C(\F)CC → C=C1[C@@H](Cl)[C@H]1/C(F)=C\C

17
reactant, positions in Å
C 1.58 -1.78 -2.74
C 0.94 -1.88 -1.73
C 0.13 -2.01 -0.53
Cl 1.04 -2.95 0.72
C -0.36 -0.72 0.05
C 0.41 0.33 0.30
F 1.72 0.26 0.04
C 0.03 1.64 0.90
C -1.45 1.78 1.21
H 2.16 -1.70 -3.63
H -0.73 -2.64 -0.76
H -1.41 -0.66 0.30
H 0.35 2.42 0.21
H 0.63 1.77 1.81
H -1.78 1.03 1.92
H -1.65 2.76 1.65
H -2.05 1.69 0.31

17
transition state, 2.35 eV above the reactant
C 0.89 -0.19 -1.63
C 0.59 -1.35 -1.22
C 0.14 -2.24 -0.14
Cl 1.44 -3.25 0.53
C -0.42 -1.13 0.68
C 0.36 -0.07 1.07
F 1.64 -0.32 1.39
C 0.14 1.24 0.61
C -1.23 1.78 0.32
H 1.39 0.19 -2.50
H -0.64 -2.92 -0.47
H -1.44 -0.90 0.45
H 0.61 0.76 -0.70
H 0.88 1.97 0.94
H -1.78 2.01 1.23
H -1.16 2.69 -0.26
H -1.83 1.07 -0.26

17
product, 0.14 eV relative to the reactant
C 1.33 -0.67 -2.66
C 0.57 -0.85 -1.59
C 0.03 -1.77 -0.60
Cl 1.11 -2.57 0.52
C -0.20 -0.24 -0.49
C 0.48 0.56 0.55
F 1.82 0.62 0.40
C -0.08 1.20 1.57
C -1.54 1.20 1.89
H 1.79 -1.52 -3.15
H -0.83 -2.37 -0.83
H -1.22 0.06 -0.69
H 1.52 0.31 -3.05
H 0.58 1.76 2.22
H -1.71 0.86 2.91
H -1.96 2.21 1.82
H -2.11 0.55 1.23

Bond lengths, start to saddle to product (Å; atoms in order): C8–H13 1.09, 1.48, 4.97; C1–H13 5.28, 1.35, 1.08; C2–C5 2.49, 2.16, 1.47


C=C(C)/C(CC)=N/C=O → C=C(C)C(=C/C)/N=C\O ([1,5] hydrogen shift)

20
reactant, positions in Å
C -2.17 0.43 -1.35
C -1.30 0.50 -0.35
C -1.49 1.44 0.81
C -0.11 -0.40 -0.35
C 0.72 -0.54 0.91
C 1.98 0.31 0.83
N 0.20 -1.00 -1.44
C 1.24 -1.91 -1.54
O 1.23 -3.03 -1.07
H -2.02 -0.26 -2.17
H -3.05 1.07 -1.37
H -2.31 2.12 0.60
H -0.59 2.04 0.99
H -1.71 0.91 1.73
H 0.98 -1.59 1.03
H 0.13 -0.26 1.78
H 1.74 1.36 0.68
H 2.61 -0.00 0.00
H 2.56 0.23 1.75
H 2.06 -1.56 -2.18

20
transition state, 1.27 eV above the reactant
C -2.15 0.28 -1.39
C -1.33 0.55 -0.36
C -1.78 1.37 0.82
C 0.05 0.02 -0.38
C 0.78 -0.14 0.82
C 2.28 0.07 0.89
N 0.51 -0.47 -1.55
C 1.13 -1.64 -1.45
O 1.39 -2.28 -0.39
H -1.80 -0.31 -2.22
H -3.16 0.66 -1.40
H -2.76 1.79 0.63
H -1.08 2.19 1.00
H -1.83 0.78 1.73
H 0.86 -1.42 0.51
H 0.25 0.14 1.73
H 2.50 1.03 1.35
H 2.72 0.06 -0.11
H 2.77 -0.70 1.47
H 1.37 -2.13 -2.40

20
product, 0.04 eV relative to the reactant
C -2.08 0.18 -1.35
C -1.32 0.47 -0.29
C -1.92 1.11 0.93
C 0.12 0.19 -0.29
C 0.92 0.47 0.76
C 2.40 0.25 0.81
N 0.64 -0.34 -1.50
C 1.03 -1.55 -1.49
O 1.02 -2.42 -0.46
H -1.66 -0.26 -2.24
H -3.14 0.38 -1.34
H -2.99 1.25 0.79
H -1.47 2.08 1.13
H -1.77 0.49 1.82
H 0.67 -1.95 0.31
H 0.46 0.93 1.63
H 2.90 1.12 1.24
H 2.81 0.07 -0.18
H 2.66 -0.61 1.44
H 1.43 -2.00 -2.39

Bond lengths, start to saddle to product (Å; atoms in order): C5–H15 1.09, 1.32, 2.47; O9–H15 2.55, 1.35, 0.97